Computed reactions and barriers (electronic energies, gas phase; products apart; closed-shell steps only)

C=C(F)C[O:1][O:2][CH2:3]N>>C=C(F)C[OH:1].N[CH:3]=[O:2]
broken O1-O2, C3-H4; formed O1-H4
barrier 1.81 ± 0.09 eV; ΔE = -2.77 ± 0.02 eV

C=C(F)C[O:1][O:2][CH2:3]N>>C=C(F)C[O:1][CH:3](N)[OH:2]
broken O1-O2, C3-H4; formed O1-C3, O2-H4
barrier 2.40 ± 0.02 eV; ΔE = -2.77 ± 0.02 eV

C=C(F)CO[O:1][CH2:2][NH2:3]>>C=C(F)CO[OH:1].[CH2:2]=[NH:3]
broken O1-C2, N3-H4; formed O1-H4
barrier 2.42 ± 0.02 eV; ΔE = 1.02 ± 0.02 eV

C=C(F)C[O:1][O:2][CH2:3][NH2:4]>>C=C(F)C[O:1][CH2:3][O:2][NH2:4]
broken O1-O2, C3-N4; formed O1-C3, O2-N4
barrier 2.84 ± 0.02 eV; ΔE = -0.72 ± 0.02 eV